Calculated reaction path (gas phase, no zero-point energy; ±3 kJ/mol)

C=C(C(C)N)N(C)CO → C/N=C(/C)C(C)N.C=O (loss of formaldehyde)

Reactant (Å):
C 1.25 1.17 0.62
C 0.28 0.38 0.13
C -1.14 0.90 -0.08
C -2.09 0.22 0.90
N -1.31 2.33 0.04
N 0.45 -0.99 -0.15
C -0.26 -1.55 -1.29
C 1.77 -1.52 0.02
O 2.69 -1.16 -1.01
H 2.26 0.83 0.80
H 1.03 2.18 0.89
H -1.44 0.64 -1.09
H -3.12 0.50 0.68
H -1.85 0.55 1.92
H -1.99 -0.86 0.88
H -1.13 2.63 0.98
H -0.66 2.82 -0.56
H -1.34 -1.50 -1.14
H 0.01 -2.60 -1.37
H -0.01 -1.06 -2.23
H 2.14 -1.22 1.00
H 1.72 -2.60 -0.03
H 2.74 -0.20 -1.02

Transition state (Å), 133 kJ/mol above it:
C 1.28 0.95 0.77
C 0.24 0.20 0.12
C -1.11 0.81 -0.22
C -2.08 0.57 0.93
N -1.08 2.24 -0.51
N 0.54 -1.01 -0.28
C -0.39 -1.90 -0.94
C 2.05 -1.37 -0.43
O 2.77 -0.33 -0.82
H 1.73 0.42 1.61
H 1.05 1.98 0.99
H -1.49 0.32 -1.12
H -3.06 0.98 0.68
H -1.72 1.06 1.83
H -2.19 -0.50 1.15
H -0.85 2.76 0.33
H -0.38 2.45 -1.20
H -1.39 -1.78 -0.56
H -0.07 -2.93 -0.74
H -0.38 -1.74 -2.02
H 2.32 -1.80 0.55
H 2.02 -2.17 -1.17
H 2.19 0.65 -0.06

Product (Å), at 42 kJ/mol:
C 1.07 0.78 1.05
C 0.06 0.02 0.24
C -1.10 0.83 -0.34
C -2.19 0.97 0.71
N -0.73 2.15 -0.84
N 0.22 -1.24 0.11
C -0.75 -2.00 -0.67
C 2.92 -1.52 -0.66
O 3.34 -0.46 -1.04
H 1.69 0.08 1.61
H 0.59 1.46 1.75
H -1.50 0.28 -1.19
H -3.04 1.51 0.28
H -1.83 1.54 1.56
H -2.52 0.00 1.07
H -0.40 2.74 -0.08
H 0.02 2.09 -1.51
H -1.76 -1.92 -0.26
H -0.46 -3.04 -0.66
H -0.79 -1.67 -1.71
H 3.03 -1.85 0.38
H 2.41 -2.22 -1.33
H 1.72 1.37 0.40

Changing bonds at start, saddle and product (Å; atoms numbered as listed): N6–C8 1.43, 1.56, 2.82; O9–H23 0.96, 1.37, 2.83; C1–H23 2.60, 1.27, 1.09


C=C1COC(S)C1(O)O → C=C(CO)C(O)(O)C=S

Reactant (Å):
C -0.09 -1.12 1.98
C -0.33 -0.49 0.84
C -1.52 -0.62 -0.06
O -1.02 -0.43 -1.39
C 0.35 -0.10 -1.36
S 0.73 1.12 -2.64
C 0.65 0.37 0.08
O 0.29 1.70 0.29
O 2.00 0.15 0.34
H -0.83 -1.77 2.43
H 0.85 -0.99 2.50
H -2.26 0.16 0.14
H -1.99 -1.60 0.01
H 0.99 -0.96 -1.58
H -0.42 1.79 -2.49
H 0.70 2.21 -0.42
H 2.21 0.64 1.14

Transition state (Å), 135 kJ/mol above it:
C -0.22 -1.22 1.88
C -0.33 -0.46 0.80
C -1.51 -0.35 -0.11
O -0.88 -0.34 -1.45
C 0.60 0.00 -1.33
S 0.62 1.33 -2.51
C 0.76 0.36 0.16
O 0.51 1.70 0.40
O 2.04 -0.00 0.60
H -1.05 -1.81 2.25
H 0.71 -1.24 2.43
H -2.04 0.59 0.01
H -2.19 -1.20 -0.08
H 1.17 -0.89 -1.58
H -0.90 0.64 -2.11
H 0.60 2.15 -0.47
H 2.43 0.81 0.94

Product (Å), at 36 kJ/mol:
C -0.02 -1.44 1.50
C -0.28 -0.47 0.62
C -1.63 -0.28 0.02
O -1.53 -0.53 -1.38
C 1.15 0.27 -1.31
S 1.41 1.46 -2.37
C 0.78 0.50 0.16
O 0.34 1.80 0.37
O 1.97 0.23 0.87
H -0.80 -2.12 1.80
H 0.97 -1.55 1.93
H -1.97 0.74 0.20
H -2.34 -0.97 0.49
H 1.32 -0.77 -1.56
H -2.25 -0.08 -1.82
H 0.61 2.32 -0.41
H 2.56 0.97 0.71

Changing bonds at start, saddle and product (Å; atoms numbered as listed): O4–C5 1.41, 1.52, 2.80; S6–H15 1.34, 1.72, 4.01; O4–H15 2.54, 1.18, 0.96